Computed reactions, easiest found (gas phase, no zero-point energy; reactants and products apart; machine-learned potential)

Reactant: C/C=C(\[SiH2]O)C1=C(C)C1
Product: C=C1C/C1=C(/CC)[SiH2]O
Barrier: 195 ± 3 kJ/mol
Reaction energy: +7 ± 3 kJ/mol

Reactant: C/C=C(\[SiH2]O)C1=C(C)C1
Product: C/C=C/C1=C(C)C1.O=[SiH2]
Barrier: 270 ± 3 kJ/mol
Reaction energy: +190 ± 3 kJ/mol

Reactant: C/C=C(\[SiH2]O)C1=C(C)C1
Product: C=CC(=C)/C(=C/C)[SiH2]O
Barrier: 293 ± 3 kJ/mol
Reaction energy: -104 ± 3 kJ/mol

Reactant: C/C=C(\[SiH2]O)C1=C(C)C1
Product: CCC1(C2=C(C)C2)O[SiH2]1
Barrier: 298 ± 3 kJ/mol
Reaction energy: +138 ± 3 kJ/mol

Reactant: C/C=C(\[SiH2]O)C1=C(C)C1
Product: CC(C)=C1C(C)=C1[SiH2]O
Barrier: 311 ± 9 kJ/mol
Reaction energy: +4 ± 3 kJ/mol

Reactant: CN1CCCC(=N)C1(C)N=O
Product: C/N=C/CCC(=N)/C(C)=N\O
Barrier: 138 ± 3 kJ/mol
Reaction energy: -35 ± 3 kJ/mol

Reactant: CN1CCCC(=N)C1(C)N=O
Product: C/C(=N/O)N(C)CCC=C=N
Barrier: 238 ± 3 kJ/mol
Reaction energy: +42 ± 3 kJ/mol

Reactant: CN1CCCC(=N)C1(C)N=O
Product: CC(N=O)N(C)CCCC#N
Barrier: 386 ± 3 kJ/mol
Reaction energy: +15 ± 3 kJ/mol

Reactant: CN1CCCC(=N)C1(C)N=O
Product: CCCN(C)C(C)(C#N)N=O
Barrier: 423 ± 4 kJ/mol
Reaction energy: +37 ± 3 kJ/mol

Reactant: CNN(C)C=S.CNP(C)C
Product: CNN(C)C(S)N(C)P(C)C
Barrier: 141 ± 3 kJ/mol
Reaction energy: +6 ± 3 kJ/mol

Reactant: CNN(C)C=S.CNP(C)C
Product: CN[NH+](C)C([S-])CNP(C)C
Barrier: 339 ± 3 kJ/mol
Reaction energy: +23 ± 3 kJ/mol